Loss of carbon monoxide, calculated (gas phase, electronic energies; products apart; closed-shell steps only; machine-learned potential)

reaction energy, barrier in kJ/mol
- C[BH2-]C(C)(C#[O+])C#CC → CBC(C)C#CC.[C-]#[O+]: -100 ± 3, 100 ± 3
- CCC(CC)[Si@@H]1C[C@@H](C)C1=O → CCC(CC)[Si@@H]1C[C@H]1C.[C-]#[O+]: 67 ± 3, 186 ± 3
- CC(N)(C=O)C(=O)O → CC(N)=C(O)O.[C-]#[O+]: 87 ± 2, 200 ± 2
- C/C(OC=O)=C(/O)CN → C/C(O)=C(/O)CN.[C-]#[O+]: 19 ± 3, 255 ± 3
- O=C1C[C@@](O)(CO)[C@H]1O → CC(O)(C=O)CO.[C-]#[O+]: -34 ± 2, 303 ± 2
- CCC(CN)CSC(=O)F → CCC(CN)CSF.[C-]#[O+]: 132 ± 3, 337 ± 3